Calculated relative energies of isomers, kcal/mol (gas phase, no zero-point energy; best shapes found)

CC1C=CCCC1=O < CC1=CC=CCC1O < C=C1C=CCCC1O < C=C1C[C@@H]2CC[C@H]1O2 < C=C(C=O)/C=C\CC < C=C/C=C\CCC=O
0.0, 9.5 ± 0.3, 10.5 ± 0.3, 13.2 ± 0.3, 23.0 ± 0.3, 25.7 ± 0.3

N=C(S)N=O < N=C1SN1O < ON1NC1=S
0.0, 11.5 ± 0.4, 27.8 ± 0.4

C/C=C(/C)OC1=CBCC1F < C/C=C(/C)OC1=C(F)CBC1 < B/C=C(/O/C(C)=C\C)C(=C)F < BC=C=C(F)CC(C)C(C)=O < B=C/C(O/C(C)=C\C)=C(\C)F
0.0, 13.5 ± 0.8, 31.5 ± 0.8, 31.9 ± 0.8, 54.7 ± 0.8

N[C@H]1C=CC[C@@H]1N < N[C@@H]1C=C[C@@H](N)C1 < N[C@H]1C[C@]2(N)C[C@H]12
0.0, 1.4 ± 0.5, 26.6 ± 0.5